Computed reactions, easiest found (electronic energies, gas phase; closed-shell steps only)

product, barrier, reaction energy (kcal/mol)

**C[C@@H]1C[C@@]12CC[C@@H](Cl)C2**
C=C(C)[C@H]1CC[C@@H](Cl)C1	66.7 ± 2.1	-6.1 ± 0.6